Computed reactions and their energies (gas phase, electronic energies; products apart; from a machine-learned potential, ±0.03 eV)

Reactant: C/C(Cl)=C(\P)C=C1NN1
Product: C/C(Cl)=C(\P)C1NC1=N
Reaction energy: -0.87 eV

Reactant: C/C(Cl)=C(\P)C=C1NN1
Product: CC1(Cl)C(P)=CC12NN2
Reaction energy: -0.11 eV

Reactant: C/C(Cl)=C(\P)C=C1NN1
Product: C=C=C(P)C=C1NN1.Cl
Reaction energy: 1.38 eV

Reactant: C/C(Cl)=C(\P)C=C1NN1
Product: CC(Cl)/C(P)=C/C1=NN1
Reaction energy: 0.06 eV